Lowest calculated barriers found (electronic energies, gas phase; closed-shell steps only; ±0.6 kcal/mol)

reaction, reaction energy, barrier (kcal/mol)
CB1C=C(C)OCN1O>>C=C=CB(C)N(O)CO  25.7  83.8
CB1C=C(C)OCN1O>>CC#CB(C)N(O)CO  17.9  103.9